Calculated reaction energies (gas phase, no zero-point energy; reactants and products apart; machine-learned potential, ±0.6 kcal/mol)

product, reaction energy (kcal/mol)

From CCN1C/C1=C\O
C=C1C(O)N1CC	-4.8
C=C.OCC1=NC1	19.1
CC[N+](C)=C=C[O-]	-0.3
CC[NH+]1C/C1=[C-]\O	53.8

* * *

From C=C(F)N=C=O.N#CC1(S)CO1
O=C1N=C(F)CC(C2(S)CO2)=N1	-24.6
O=C1N=C(F)CN=C1C1(S)CO1	-20.1

* * *

From CSCCCC1(NCO)CC1
C=O.CSCCCC1(N)CC1	18.0
C=NC1(CCCSC)CC1.O	12.4